Isomers by computed energy, kcal/mol (gas phase, electronic energies; best shapes found; machine-learned potential)

NC1=N[C@@H]2OC[C@](Cl)(O1)S2 < NC1=N[C@H]2S[C@@](Cl)(O1)[C@H]2O < N/C=N/C(Cl)SC(=O)C=O < N[C@H]1N=CS[C@](Cl)(C=O)O1
0, 2 ± 1, 5 ± 1, 14 ± 1

C=NCC(F)=C=O < C=NCOC#CF < C=N/C=[O+]/[C-]=C/F
0, 44 ± 1, 60 ± 2

C=C(C)C1=CC(F)C1 < C=C1[C@H](F)[C@@H]2C[C@]12C < CC1=CC[C@]12C[C@@H]2F < CC1=C2C[C@H](F)[C@@H]2C1
0, 9 ± 1, 16 ± 1, 33 ± 1

NOC(C=O)/N=C/CC(N)=O < N=C(O)/C=C\NC(C=O)ON < NOC(C=O)/N=C/C=C(\N)O
0, 8 ± 1, 10 ± 1